Computed reactions and barriers (electronic energies, gas phase; closed-shell steps only; ±0.8 kcal/mol)

CC1=C(C)[NH:2][O:1]C=C1C[SiH2]N>>CC(/C(C)=C(\C=[O:1])C[SiH2]N)=[NH:2]
broken O1–N2
barrier 11.8 kcal/mol, ΔE = -37.6 kcal/mol

C=C1C[CH2:1][C:2](C)(C)[S:3]N(C)P1>>C=C(C[CH:1]=[C:2](C)C)PN(C)[SH:3]
broken C1–H4, C2–S3; formed S3–H4
barrier 69.9 kcal/mol, ΔE = +19.1 kcal/mol

C=C1CC[C:1](C)([CH3:2])[S:3][N:4](C)P1>>C=C(CC[C:1](C)=[S:3])P[N:4](C)[CH3:2]
broken C1–C2, S3–N4; formed C2–N4
barrier 91.9 kcal/mol, ΔE = +13.5 kcal/mol

CN1P[C:2](=[CH2:1])CCC(C)([CH3:3])S1>>CN1P[C@@:2]2([CH3:1])CC[C@@](C)(S1)[CH2:3]2
broken C3–H4; formed C1–H4, C2–C3
barrier 94.4 kcal/mol, ΔE = -15.2 kcal/mol

CN1P[C:2](=[CH2:1])CCC(C)([CH3:3])S1>>CN1P[C@@H:2]2CC[C@@](C)(S1)[CH2:3][CH2:1]2
broken C3–H4; formed C1–C3, C2–H4
barrier 104.0 kcal/mol, ΔE = +41.1 kcal/mol